Calculated reaction energies (electronic energies, gas phase; reactants and products apart; closed-shell steps only; machine-learned potential)

Reactions of CCO/C(C)=C(\CC)NC
* CCC(CC)(NC)C(C)=O, energy change -20.4 ± 0.7 kcal/mol  ([1,3] shift of a group)
* C.C=C(OCC)C(=N)CC, energy change 3.3 ± 0.7 kcal/mol  (loss of methane)
* C.CCO[C]/C(CC)=N/C, energy change 61.5 ± 0.7 kcal/mol  (loss of methane)


Reactions of NC(=O)NO
* N/C(O)=N\O, energy change 9.3 ± 0.3 kcal/mol  ([1,3] hydrogen shift)
* N=C([O-])[NH2+]O, energy change 25.1 ± 0.3 kcal/mol  ([1,3] hydrogen shift)
* [NH3+]/C([O-])=N/O, energy change 32.1 ± 0.3 kcal/mol  ([1,3] hydrogen shift)
* N=C(O)NO, energy change 15.4 ± 0.3 kcal/mol  ([1,3] hydrogen shift)


Reactions of OC1OCCNS1
* O=COCCNS, energy change -4.4 ± 0.5 kcal/mol
* O=CSNCCO, energy change -1.9 ± 0.5 kcal/mol
* O[C]SNCCO, energy change 36.6 ± 0.5 kcal/mol
* C1CSN1.O=CO, energy change 12.8 ± 0.5 kcal/mol  (loss of formic acid)
* OSC1NCCO1, energy change 6.1 ± 0.5 kcal/mol
* C=CNSC(O)O, energy change 5.1 ± 0.5 kcal/mol
* CC=O.NSC=O, energy change 3.5 ± 0.5 kcal/mol  (loss of acetaldehyde)


Reactions of C=C(C)CS(C)=O
* C=C(C)COSC, energy change 4.8 ± 0.5 kcal/mol  ([2,3] sigmatropic shift)
* C=C(C)C.C=S=O, energy change 15.3 ± 0.5 kcal/mol
* [CH2-]/C(C)=C\[S+](C)O, energy change 24.9 ± 0.5 kcal/mol  ([1,3] hydrogen shift)
* C=C(C)C[S+]([CH2-])O, energy change 28.6 ± 0.5 kcal/mol  ([1,3] hydrogen shift)
* C=C([CH2-])C[S+](C)O, energy change 61.0 ± 0.5 kcal/mol  ([1,5] hydrogen shift)


Reactions of OC1OCC=C1Br
* O=C/C(Br)=C\CO, energy change 5.6 ± 0.5 kcal/mol
* C=CC(Br)C(=O)O, energy change -17.7 ± 0.5 kcal/mol
* Brc1ccoc1.O, energy change 0.4 ± 0.5 kcal/mol  (loss of water)
* OC1COC=C1Br, energy change 4.2 ± 0.5 kcal/mol  ([1,3] shift of a group)
* Br[C@]12CCO[C@H]1O2, energy change 10.9 ± 0.5 kcal/mol
* O=COC/C=C/Br, energy change -4.8 ± 0.5 kcal/mol


Reactions of CCCC(CCN)C(C)C
* C=CC(CCC)C(C)C.N, energy change 10.6 ± 0.7 kcal/mol  (loss of ammonia)


Reactions of N/C(=C\[SiH3])CC(P)CO
* N[C@]1(C[SiH3])C[C@H](P)CO1, energy change -9.7 ± 0.6 kcal/mol
* N[C@]1(C[SiH3])C[C@@H](CO)P1, energy change 2.3 ± 0.6 kcal/mol
* C=CC/C(N)=C/[SiH3].OP, energy change 10.6 ± 0.6 kcal/mol
* CO.N/C(=C\[SiH3])CC=P, energy change 25.0 ± 0.6 kcal/mol  (loss of methanol)
* C=O.N/C(=C\[SiH3])CCP, energy change 19.7 ± 0.6 kcal/mol  (loss of formaldehyde)
* N/C(=C\[SiH3])CCCOP, energy change -5.7 ± 0.6 kcal/mol


Reactions of C=C=C(C)[SiH]1CN1
* C=C/C(C)=[SiH]\C=N, energy change 7.0 ± 0.5 kcal/mol
* CC#C[SiH]1CN1C, energy change 1.2 ± 0.5 kcal/mol


Reactions of CC(=O)NC(=O)NC(C)(C)C
* CC(=N)O.CC(C)(C)N=C=O, energy change 33.6 ± 0.8 kcal/mol
* C/C(O)=N\C(=O)NC(C)(C)C, energy change 14.9 ± 0.8 kcal/mol  ([1,3] hydrogen shift)
* CC(=O)N/C(O)=N\C(C)(C)C, energy change 28.3 ± 0.8 kcal/mol  ([1,3] hydrogen shift)
* C=C(O)NC(=O)NC(C)(C)C, energy change 24.4 ± 0.8 kcal/mol  ([1,3] hydrogen shift)
* C.CC(C)(C)NC(=O)N=C=O, energy change 20.0 ± 0.8 kcal/mol  (loss of methane)
* C.CC(=O)NC(=O)N=C(C)C, energy change 29.8 ± 0.8 kcal/mol  (loss of methane)


Reactions of CC1(C=O)COCO1
* C/C(=C/O)COC=O, energy change -9.5 ± 0.3 kcal/mol
* C=C(C=O)COCO, energy change 8.4 ± 0.3 kcal/mol
* C=O.CC1=COCO1, energy change 29.7 ± 0.3 kcal/mol  (loss of formaldehyde)
* C=O.CC(C=O)C=O, energy change 17.1 ± 0.3 kcal/mol  (loss of formaldehyde)
* C=C1COCO1.C=O, energy change 29.9 ± 0.3 kcal/mol  (loss of formaldehyde)
* CC(C)(C=O)OC=O, energy change -18.9 ± 0.3 kcal/mol
* CC1(CO)CO[C]O1, energy change 19.6 ± 0.3 kcal/mol


Reactions of C=C(C)NC(=O)NCC#N
* C=C(C)N=C=O.N#CCN, energy change 21.5 ± 0.7 kcal/mol
* C=C(C)[NH2+]/C([O-])=N/CC#N, energy change 30.9 ± 0.7 kcal/mol  ([1,3] hydrogen shift)
* CC(C)=NC(=O)NCC#N, energy change -2.5 ± 0.7 kcal/mol  ([1,3] hydrogen shift)
* C#CC.N#CCNC(=N)O, energy change 48.8 ± 0.7 kcal/mol
* C=C(C)/N=C1/NCC(=N)O1, energy change 14.5 ± 0.7 kcal/mol
* CC1CN(CC#N)C(=O)N1, energy change -13.9 ± 0.7 kcal/mol
* C=C1COC(NCC#N)N1, energy change 26.1 ± 0.7 kcal/mol


Reactions of C/C=C(\O)C#N.O=CC(=O)S
* C[C@H]1N=C([C@H](O)C(=O)S)C1=O, energy change -3.9 ± 0.8 kcal/mol
* C[C@H]1N=C([C@@H](O)C(=O)S)C1=O, energy change -4.1 ± 0.8 kcal/mol
* C[C@H]1N=C([C@@](O)(S)C=O)C1=O, energy change 6.0 ± 0.8 kcal/mol